Clc1ccc(CBr)cc1 with 9 partners: lowest computed barriers found (electronic energies, gas phase; relative to the pair in contact; products in contact; machine-learned potential, ±0.8 kcal/mol)

- methanethiolate → CSCc1ccc(Cl)cc1.[Br-] (barrier 0.6 kcal/mol, reaction energy -29.9 kcal/mol)
- fluoride → FCc1ccc(Cl)cc1.[Br-] (barrier 0.8 kcal/mol, reaction energy -34.4 kcal/mol)
- tert-butyl cation → CC(C)(C)C1C=C(CBr)[CH+]C=C1Cl (barrier 4.5 kcal/mol, reaction energy 3.2 kcal/mol)
- methoxide → CO.Clc1ccc([CH-]Br)cc1 (barrier 5.9 kcal/mol, reaction energy -2.5 kcal/mol)
- hydronium → ClC1=CCC(CBr)=C[CH+]1.O (barrier 7.1 kcal/mol, reaction energy 2.9 kcal/mol)
- cyanide → N#CCc1ccc(Cl)cc1.[Br-] (barrier 9.9 kcal/mol, reaction energy -37.5 kcal/mol)
- chloride → ClCc1ccc(Cl)cc1.[Br-] (barrier 11.2 kcal/mol, reaction energy -2.1 kcal/mol)
- borohydride → B.Cc1ccc(Cl)cc1.[Br-] (barrier 13.1 kcal/mol, reaction energy -19.1 kcal/mol)
- acetylium → CC1=[O+][C@]2(CBr)C=C[C@@]1(Cl)C=C2 (barrier 17.5 kcal/mol, reaction energy 15.1 kcal/mol)